[R]C(CO)CO (loss of water): calculated barriers against R (electronic energies, gas phase; products apart; closed-shell steps only; lowest routes found; from a machine-learned potential)

R = ethyl: CCC(CO)CO → CCC1COC1.O

R,barrier / kcal/mol,reaction energy / kcal/mol
difluoromethyl,86.0 ± 0.6,23.1 ± 0.6
trifluoromethoxy,81.2 ± 0.7,23.6 ± 0.7
hydroxymethyl,85.0 ± 0.3,24.8 ± 0.3
chloro,81.3 ± 0.4,25.7 ± 0.4
trifluoromethyl,84.7 ± 0.7,22.8 ± 0.6
ethyl,81.7 ± 0.3,23.0 ± 0.3